Lowest calculated barriers found (gas phase, electronic energies; reactants and products apart; closed-shell steps only; from a machine-learned potential)

Reactions of CC1(C(=S)C#CON)OP1
- CC1(C(S)=C=C2NO2)OP1: Ea = 216 ± 3 kJ/mol, ΔE 27 ± 3 kJ/mol

Reactions of CCCP(S)CN
- CCCP=S.CN: Ea = 243 ± 2 kJ/mol, ΔE 77 ± 2 kJ/mol
- CCC.NCP=S: Ea = 253 ± 2 kJ/mol, ΔE 78 ± 2 kJ/mol
- CCCP(N)CS: Ea = 256 ± 2 kJ/mol, ΔE -7 ± 2 kJ/mol
- CC/C=P/CN.S: Ea = 294 ± 2 kJ/mol, ΔE 159 ± 2 kJ/mol
- CCC/P=C/N.S: Ea = 295 ± 2 kJ/mol, ΔE 126 ± 2 kJ/mol

Reactions of NO/C=C/C=N\CCl
- C=N/C=C\C(Cl)ON: Ea = 101 ± 2 kJ/mol, ΔE 3 ± 2 kJ/mol
- NOC/C=C\N=C/Cl: Ea = 154 ± 2 kJ/mol, ΔE 1 ± 2 kJ/mol

Reactions of C#C/C=C/CO.C#CNCCl
- OC/C=C/C=C/C=C=NCCl: Ea = 102 ± 3 kJ/mol, ΔE -226 ± 3 kJ/mol
- OCC1C=C=CC(NCCl)=C1: Ea = 131 ± 3 kJ/mol, ΔE -158 ± 3 kJ/mol
- C#CN(CCl)C(C=C=C)CO: Ea = 197 ± 3 kJ/mol, ΔE -79 ± 3 kJ/mol

Reactions of C[C@](CF)(CCl)[C@@H](O)SBr
- CC(C=O)(CF)CCl.SBr: Ea = 190 ± 3 kJ/mol, ΔE 71 ± 3 kJ/mol
- CC(CF)CCl.O=CSBr: Ea = 383 ± 3 kJ/mol, ΔE 41 ± 3 kJ/mol

Reactions of CC[C@H](C)O[C@@H]1OCP1
- C=P.CCC(C)OC=O: Ea = 156 ± 3 kJ/mol, ΔE -36 ± 3 kJ/mol
- C=O.CCC(C)OC=P: Ea = 195 ± 3 kJ/mol, ΔE 57 ± 3 kJ/mol
- CCC(C)O/C=P/CO: Ea = 237 ± 3 kJ/mol, ΔE -17 ± 3 kJ/mol
- CCC(C)O/C=P\CO: Ea = 251 ± 3 kJ/mol, ΔE -20 ± 3 kJ/mol
- C=CCC.OC1OCP1: Ea = 273 ± 3 kJ/mol, ΔE 77 ± 3 kJ/mol
- C/C=C/C.OC1OCP1: Ea = 288 ± 3 kJ/mol, ΔE 67 ± 3 kJ/mol

Reactions of C=NO/C(P)=N/CC
- C#N.CCNC(=O)P: Ea = 113 ± 2 kJ/mol, ΔE -192 ± 2 kJ/mol
- CC/N=C(\P)OC=N: Ea = 328 ± 2 kJ/mol, ΔE -155 ± 2 kJ/mol

Reactions of C[BH2-][O+]1CC1C(=O)O
- CBOC(C)C(=O)O: Ea = 145 ± 2 kJ/mol, ΔE -324 ± 2 kJ/mol
- CBOCCC(=O)O: Ea = 154 ± 2 kJ/mol, ΔE -325 ± 2 kJ/mol
- BOCC(C)C(=O)O: Ea = 204 ± 3 kJ/mol, ΔE -274 ± 2 kJ/mol

Reactions of C#CC12[CH-][S+]1O2.N#CSSCO
- OCSSC1=NC2[S+]3OC23[C-]=C1: Ea = 127 ± 4 kJ/mol, ΔE -29 ± 4 kJ/mol

Reactions of NC1=CCCOCC1Br
- Br.NC1=CCOCC=C1: Ea = 176 ± 3 kJ/mol, ΔE 78 ± 3 kJ/mol
- N=C1CCCOCC1Br: Ea = 259 ± 3 kJ/mol, ΔE -15 ± 3 kJ/mol
- C=C(Br)/C(N)=C\CCO: Ea = 286 ± 3 kJ/mol, ΔE 42 ± 3 kJ/mol
- C=C/C=C(/N)C(Br)CO: Ea = 297 ± 3 kJ/mol, ΔE 12 ± 3 kJ/mol

Reactions of C=C(C)CC1=NCN1N
- C=N/C(CC(=C)C)=N/N: Ea = 84 ± 3 kJ/mol, ΔE -52 ± 3 kJ/mol
- C=C(C)CC#N.C=NN: Ea = 195 ± 9 kJ/mol, ΔE -34 ± 3 kJ/mol
- CC1(C)CC2=NCN2N1: Ea = 280 ± 3 kJ/mol, ΔE -18 ± 3 kJ/mol

Reactions of C=C/N=C\C.CC1=NCON1
- C=CN(C=C)C1(C)NCON1: Ea = 127 ± 3 kJ/mol, ΔE -17 ± 3 kJ/mol
- C/C=N\CCC1(C)N=CON1: Ea = 155 ± 3 kJ/mol, ΔE -110 ± 3 kJ/mol